Computed activation energies (gas phase, electronic energies; relative to separate molecules; closed-shell steps only)

# CPO[C@@H]1C[C@H]1N
  CPOC(C)C=N   activation energy 243 ± 9 kJ/mol
  C=P.N[C@@H]1C[C@H]1O   activation energy 271 ± 2 kJ/mol
  CPC(N)CC=O   activation energy 286 ± 2 kJ/mol
  CPO/C=C/CN   activation energy 289 ± 2 kJ/mol
  CPO.NC1C=C1   activation energy 356 ± 2 kJ/mol
  CPO.NC1=CC1   activation energy 365 ± 2 kJ/mol


# C[C@@H]1CC[C@@H](C)N1P
  C=CCCC(C)NP   activation energy 311 ± 2 kJ/mol


# CN1C(Br)=C(C#N)CC1O
  C/N=C(\Br)C(C#N)CC=O   activation energy 182 ± 3 kJ/mol
  CN/C(Br)=C(/C#N)CC=O   activation energy 186 ± 3 kJ/mol
  Cn1ccc(C#N)c1Br.O   activation energy 229 ± 3 kJ/mol
  C/N=C(Br)/C(C#N)=C\CO   activation energy 276 ± 3 kJ/mol
  C=C(C#N)C(Br)N(C)C=O   activation energy 340 ± 3 kJ/mol


# CC1=NNCC(F)O1
  CC1=NNC=CO1.F   activation energy 267 ± 2 kJ/mol
  CC(=N)OC(F)C=N   activation energy 288 ± 9 kJ/mol
  C=C1NNCC(F)O1   activation energy 294 ± 2 kJ/mol
  C=C=NNCC(O)F   activation energy 312 ± 2 kJ/mol
  CC1=N[NH2+]C[C-](F)O1   activation energy 316 ± 2 kJ/mol
  C/C=N/NCC(=O)F   activation energy 334 ± 2 kJ/mol
  CC(=O)NN/C=C\F   activation energy 375 ± 3 kJ/mol


# C#CC#CSC(C)=O
  C#CC=C=S.C=C=O   activation energy 210 ± 2 kJ/mol
  C#CC#CSC(=C)O   activation energy 303 ± 2 kJ/mol


# C=CC1=CCN1.O=C=CC=S
  C=CC1=[NH+]CC1C(=O)/C=C/[S-]   activation energy 3 ± 3 kJ/mol
  C=CC1=[NH+]C[C@@H]1[C@H]([S-])C=C=O   activation energy 42 ± 3 kJ/mol
  O=C=C[C@@H]1CC=C2NC[C@@H]2S1   activation energy 54 ± 3 kJ/mol
  O=C=C[C@@H]1SCC=C2NC[C@H]21   activation energy 56 ± 3 kJ/mol
  O=C(C=C=S)CCC1=CCN1   activation energy 96 ± 3 kJ/mol


# CC1(CS)NCCO1
  C=C(CS)NCCO   activation energy 244 ± 2 kJ/mol
  C/C(=C\S)NCCO   activation energy 248 ± 2 kJ/mol
  C/C(CS)=N\CCO   activation energy 250 ± 3 kJ/mol
  C=S.CC1NCCO1   activation energy 333 ± 3 kJ/mol
  CC1=NCCO1.CS   activation energy 335 ± 3 kJ/mol
  C=CNC(C)(O)CS   activation energy 365 ± 2 kJ/mol


# C=C(N)CSC(=O)CF
  C=C(CS)NC(=O)CF   activation energy 183 ± 3 kJ/mol
  N=C1CSC(O)(CF)C1   activation energy 185 ± 3 kJ/mol
  C=C(N)COC(=S)CF   activation energy 196 ± 3 kJ/mol
  CC1(N)CS/C(=C/F)O1   activation energy 197 ± 3 kJ/mol
  C=C(N)CS/C(O)=C\F   activation energy 308 ± 3 kJ/mol